Calculated reaction energies (electronic energies, gas phase; reactants and products apart; closed-shell steps only; ±3 kJ/mol)

CC(=N)CCO.CNSS
→ CC(=N)N(C)SS.CCO: reaction energy -8 kJ/mol
→ CC(CCO)NN(C)SS: reaction energy 57 kJ/mol